[1,5] hydrogen shift: 20 computed examples (gas phase, no zero-point energy; closed-shell steps only)

(barrier, reaction energy; kJ/mol)
CC=C=C(CC)/N=C(/F)NS → C\C=C/C(CC)=N\C(F)=N\S: 74 ± 3, -74 ± 3
C=C=C(N)/N=C(\C)C#CCl → C=C/C(N)=N\C(=C)C#CCl: 90 ± 3, -94 ± 3
O=C(F)C#COC1=CN=CC1 → O=C(F)C#COC1=CCN=C1: 120 ± 3, -13 ± 3
O=C/C=C1\CCCN1O → O/C=C\C1=CCCN1O: 124 ± 3, 47 ± 3
C#C/C(C=C(C)C)=C\O → C=C=C(C=O)C=C(C)C: 149 ± 2, -30 ± 2
N#CC(=O)N=C1C=C1 → N#C/C(O)=N/C1=C=C1: 151 ± 2, 122 ± 2
C=C=C(C)C(=C=C)OC → C#C/C(OC)=C(/C)C=C: 162 ± 2, -58 ± 2
CC(S)(CCSCN)NN=O → CC([S-])(CCSCN)/[NH+]=N/O: 185 ± 3, 114 ± 3
CC1OC(F)=CC=C1N → CC1=C(N)C=CC(F)O1: 198 ± 3, -13 ± 3
C1=NC=NNC1 → C1=NCCN=N1: 205 ± 3, 41 ± 2
[BH3-]/[NH+]=C(\C)c1ccc(C)cc1 → BN/C(C)=C1/C=CC(C)=CC1: 214 ± 3, 4 ± 3
C1=NC=NNC1 → C1=CNNC=N1: 233 ± 2, 32 ± 2
CCN/C(C=C=O)=C/C#N → CCNC(=C=C=O)C=C=N: 235 ± 3, 124 ± 3
O=NC#CC1CO1 → ON=C=C=C1CO1: 243 ± 2, -27 ± 2
CC#C[C@H](N)[C@@H](C)CC → C=C=[C-][C@H]([NH3+])[C@@H](C)CC: 261 ± 3, 238 ± 3
COC(=O)C1=C(N)CN=C=N1 → COC(=O)c1ncncc1N: 280 ± 3, -243 ± 3
C=C1CNC(SCO)=C1C → CC1=C(C)C(SCO)=NC1: 320 ± 3, -58 ± 3
O=C(C#CF)C1=CNC1 → O/C(C#CF)=C1/C=NC1: 321 ± 3, 25 ± 3
CC1=C(N)CC(O)=C1 → CC1=CC(=O)CC1N: 326 ± 2, -51 ± 2
CC1OC(F)=CC=C1N → C[C@H]1O[C@@H](F)C=CC1=N: 332 ± 3, -9 ± 3